Addition, calculated barrier and reaction energy (gas phase, electronic energies; relative to separate molecules; closed-shell steps only)

(barrier, reaction energy; kcal/mol)
- BC.N#C/C=C\c1ccc(C#N)cc1 → CB/N=C/C=C\c1ccc(C#N)cc1: 6.6 ± 1.0, -33.8 ± 1.0
- Cl.N#C/C=C/c1ccc(N)cc1 → N=C(Cl)/C=C/c1ccc(N)cc1: 32.4 ± 0.8, -3.7 ± 0.8
- Br.CC#C/C=C/C#N → CC(Br)=C=CCC#N: 33.0 ± 0.6, -13.7 ± 0.6
- N#C/C=C\Br.Oc1ccccc1 → N#C[C@H](CBr)[C@H]1C=CC=CC1=O: 36.4 ± 0.8, -6.8 ± 0.8
- CO/C=C/C#N.F → COC(F)CC#N: 38.3 ± 0.5, -15.1 ± 0.5
- N#C/C=C\CN.NO → N#CCC(CN)NO: 38.4 ± 0.6, -22.4 ± 0.6
- N#C/C=C\N.c1c[nH]cn1 → N#CC[C@H](N)[C@H]1C=NC=N1: 40.1 ± 0.7, +2.6 ± 0.7
- C=CC(=C)F.CNC(=N)O → C=CC(F)CNC(=O)NC: 41.6 ± 0.7, -29.2 ± 0.7
- Cl.N#C/C=C/Cl → N=C=CC(Cl)Cl: 42.8 ± 0.4, +10.2 ± 0.4
- C#C/C=C\C#N.Cl → C=C(Cl)/C=C\C#N: 43.1 ± 0.5, -29.7 ± 0.5
- N#C/C=C/O.Nc1ccccc1 → N=C1C=CC=CC1C(=N)/C=C/O: 45.9 ± 0.8, +19.8 ± 0.8
- C#C/C=C\C#N.Cl → C#CC(Cl)C=C=N: 47.2 ± 0.6, +13.8 ± 0.5
- N#C/C=C\O.S → N#CCC(O)S: 47.6 ± 0.4, -14.9 ± 0.4
- C=CC#N.c1cc[nH]c1 → N#CCCC1C=CN=C1: 48.6 ± 0.6, -7.5 ± 0.6
- C#N.CC(=O)N/C=C\C#N → C/C(=N/C=C\C#N)OC=N: 49.9 ± 0.7, +13.3 ± 0.7
- Cl.N#C/C=C/c1ccc(C(F)(F)F)cc1 → N#C/C=C/C1=CC=C(C(F)(F)F)C(Cl)C1: 51.9 ± 1.1, +12.1 ± 1.1
- N#C/C=C/CCl.P → N=C(P)/C=C/CCl: 53.0 ± 0.5, -6.5 ± 0.5
- CS/C=C\C#N.S → CSCC(S)C#N: 53.7 ± 2.1, -13.1 ± 0.5
- CN.CN(C)/C=C\C#N → CNC(=N)/C=C\N(C)C: 54.4 ± 0.6, -8.4 ± 0.6
- C=CC#N.CCO → CCOC(C)C#N: 55.2 ± 0.5, -17.3 ± 0.5
- CC(=O)O/C=C/C#N.Oc1ccccc1 → CC(=O)O/C(=C/C#N)C1(O)C=CCC=C1: 62.5 ± 1.1, +12.3 ± 1.1
- C=C(C)/C=C/C#N.O → C=C(C)CC(O)C#N: 65.7 ± 0.6, -5.2 ± 0.6
- N#C/C=C/c1ccncc1.NO → N#C/C=C/[C@H]1C=CN=C[C@@H]1ON: 69.4 ± 0.8, +19.9 ± 0.8
- CC(C)/C=C/C#N.CNC → CNCC(=N)/C=C/C(C)C: 72.2 ± 2.1, -7.6 ± 0.7
- CP(C)C.N#C/C=C/CC#N → CP(C)CC(C#N)CCC#N: 94.2 ± 0.8, -23.4 ± 0.8